Calculated reactions, lowest barriers found (gas phase, electronic energies; reactants and products apart; closed-shell steps only; machine-learned potential)

# OC#CCPO.OCOCS
  O[C]C(CPO)OCOCS   energy change +5 ± 1 kcal/mol   activation energy 62 ± 1 kcal/mol  (addition)
# CCP(OC)C(O)BO
  CCP(O)(=CBO)OC   energy change -29 ± 1 kcal/mol   activation energy 67 ± 2 kcal/mol  ([1,2] shift of a group)
# C=C(CC)NCN(C)C
  CC/C(C)=N\CN(C)C   energy change -2 ± 1 kcal/mol   activation energy 62 ± 1 kcal/mol  ([1,3] hydrogen shift)
  C[C@@H]1C[C@@H]1NCN(C)C   energy change +13 ± 1 kcal/mol   activation energy 86 ± 1 kcal/mol
# COC(CO)CC=N
  CO[C@@H]1CO[C@H](N)C1   energy change -9 ± 1 kcal/mol   activation energy 46 ± 1 kcal/mol
  CO.N=CC/C=C\O   energy change +11 ± 1 kcal/mol   activation energy 75 ± 1 kcal/mol  (loss of methanol)
  COCC(O)CC=N   energy change -1 ± 1 kcal/mol   activation energy 90 ± 1 kcal/mol
  C=O.COCCC=N   energy change +21 ± 1 kcal/mol   activation energy 98 ± 1 kcal/mol  (loss of formaldehyde)
  C#N.COC(C)CO   energy change +7 ± 1 kcal/mol   activation energy 104 ± 1 kcal/mol  (loss of hydrogen cyanide)
# CC(C)(C)C1(C)CO1
  CC(C=O)C(C)(C)C   energy change -18 ± 1 kcal/mol   activation energy 58 ± 2 kcal/mol
  C=C(CO)C(C)(C)C   energy change -6 ± 1 kcal/mol   activation energy 59 ± 1 kcal/mol
  C=C(C)C(C)(C)CO   energy change -8 ± 1 kcal/mol   activation energy 77 ± 1 kcal/mol
# C=CC(=C)C(N=C)[SiH2]S
  C=C=CCC/N=C/[SiH2]S   energy change +14 ± 1 kcal/mol   activation energy 42 ± 1 kcal/mol  ([3,3] sigmatropic shift)
  C=N[C@@H]1[SiH2]S[C@H](C)C1=C   energy change -12 ± 1 kcal/mol   activation energy 44 ± 2 kcal/mol
  C#N.C=C/C(C)=C\[SiH2]S   energy change -1 ± 1 kcal/mol   activation energy 45 ± 1 kcal/mol  (loss of hydrogen cyanide)
  C=C/C(C)=C\N=C.[SiH-]=[SH+]   energy change +35 ± 1 kcal/mol   activation energy 45 ± 1 kcal/mol
  C=NC1[SiH2]SC/C1=C/C   energy change -13 ± 1 kcal/mol   activation energy 47 ± 1 kcal/mol
  C=NC1[SiH2]SCCC1=C   energy change -15 ± 1 kcal/mol   activation energy 55 ± 1 kcal/mol
  C=C[C@@H]1CS[SiH2][C@H]1N=C   energy change -11 ± 1 kcal/mol   activation energy 64 ± 1 kcal/mol
  C=C1CCCN=C1[SiH2]S   energy change -24 ± 1 kcal/mol   activation energy 78 ± 1 kcal/mol
# CSC/C(=C\S)N=O
  C=C(C=S)N=O.CS   energy change +28 ± 1 kcal/mol   activation energy 30 ± 1 kcal/mol  (loss of methanethiol)
  C=[S+]C/C(CS)=N\[O-]   energy change +36 ± 2 kcal/mol   activation energy 45 ± 2 kcal/mol  ([1,5] hydrogen shift)
  CS/C=C(\C=S)N=O.[H][H]   energy change +39 ± 1 kcal/mol   activation energy 59 ± 1 kcal/mol  (loss of hydrogen)
  CSC/C(C=S)=N\O   energy change -11 ± 1 kcal/mol   activation energy 63 ± 1 kcal/mol  ([1,5] hydrogen shift)
# CC(=C=O)[C@@H]1SC[C@H]1N
  CC1=CC(N)CSC1=O   energy change -28 ± 1 kcal/mol   activation energy 32 ± 1 kcal/mol  ([1,3] shift of a group)
  C/C(C=O)=C/C(N)C=S   energy change +3 ± 1 kcal/mol   activation energy 46 ± 1 kcal/mol
  CC1=C(O)N[C@@H]2CS[C@@H]12   energy change +19 ± 1 kcal/mol   activation energy 60 ± 1 kcal/mol
  C[C@@]12C(=O)CS[C@@H]1[C@@H]2N   energy change -14 ± 1 kcal/mol   activation energy 62 ± 1 kcal/mol
  C=CN.CC(=C=O)C=S   energy change +16 ± 1 kcal/mol   activation energy 65 ± 2 kcal/mol  (retro-[2+2] cycloaddition)
  CC#CO.NC1=CSC1   energy change +55 ± 1 kcal/mol   activation energy 74 ± 1 kcal/mol
  CC(=C=O)CSCC=N   energy change +2 ± 1 kcal/mol   activation energy 94 ± 1 kcal/mol
  CSC(C=N)C(C)=C=O   energy change +2 ± 1 kcal/mol   activation energy 95 ± 1 kcal/mol